Computed reactions, easiest found (gas phase, no zero-point energy; relative to the pair in contact; products in contact; ±0.7 kcal/mol)

Reactant: C[C+](C)C.[SiH3]/C=C/CCl
Product: CC(C)(C)[CH+]C([SiH3])CCl
Reaction energy: -21.9 kcal/mol
Barrier: 0.8 kcal/mol

Reactant: OC/C=C/CCl.[BH4-]
Product: B.C=CCCO.[Cl-]
Reaction energy: -6.7 kcal/mol
Barrier: 22.2 kcal/mol

Reactant: OC/C=C/CCl.[BH4-]
Product: OC[C@H]1[BH2-][C@@H]1CCl.[H][H]
Reaction energy: -2.0 kcal/mol
Barrier: 65.5 kcal/mol

Reactant: CC(=O)O/C=C/CCl.C[O-]
Product: CC(=O)O/C=C/[CH-]Cl.CO
Reaction energy: -4.9 kcal/mol
Barrier: 1.2 kcal/mol

Reactant: CC(=O)O/C=C/CCl.C[O-]
Product: CC(=O)O/[C-]=C/CCl.CO
Reaction energy: -3.6 kcal/mol
Barrier: 3.8 kcal/mol

Reactant: ClC/C=C/Cc1ccccc1.[Br-]
Product: BrC/C=C/Cc1ccccc1.[Cl-]
Reaction energy: 9.2 kcal/mol
Barrier: 17.0 kcal/mol

Reactant: ClC/C=C/Cc1ccccc1.[Br-]
Product: C=CC(Br)Cc1ccccc1.[Cl-]
Reaction energy: 5.3 kcal/mol
Barrier: 29.5 kcal/mol